Retro-[2+2] cycloaddition, calculated (gas phase, no zero-point energy; products apart; closed-shell steps only; ±0.6 kcal/mol)

(reaction energy; kcal/mol)
CC1(C)OPC12C=C2>>CC(C)=C1C=C1.O=P  29.3
C=C(C)C1(CC)CON1>>C=C(C)C(=N)CC.C=O  -32.0
CN1[C@@H](O)O[C@]1(N)Br>>C/N=C(/N)Br.O=CO  -8.9
N[C@@H]1CC(=O)[C@H]1O>>C=C=O.N/C=C/O  23.8
C=C1SC(=O)C1C>>C=C=CC.O=C=S  14.4
C=C(C#N)C1(C)CC(=O)O1>>C=C(C)C(=C)C#N.O=C=O  -13.4
C=C[C@@H]1CC/C1=N\[C@@H](C)Cl>>C=C.C=CC=C=NC(C)Cl  30.1
C[C@@]1(S)ON[C@@H]1S>>CC(=O)S.N=CS  -41.5
CN1[C@@H](O)O[C@]1(N)Br>>C/N=C/O.NC(=O)Br  -11.0
CCSCC1N=NP1C>>CCSC/C=P\C.N#N  -46.0